Computed reactions and their energies (gas phase, electronic energies; products apart; from a machine-learned potential, ±0.7 kcal/mol)

{
  "reactant": "CC1(Br)C=C=NC(=O)C1",
  "reactions_kcal_mol": [
    {
      "product": "C/C(=C/C#N)CC(=O)Br",
      "reaction_energy": -45
    },
    {
      "product": "Br.C/C(C=C=O)=C/C#N",
      "reaction_energy": -21,
      "type": "loss of hydrogen bromide"
    },
    {
      "product": "C/C(Br)=C\\C#N.C=C=O",
      "reaction_energy": -11,
      "type": "retro-[4+2] cycloaddition"
    },
    {
      "product": "C#CN=C=O.C=C(C)Br",
      "reaction_energy": 13,
      "type": "retro-[4+2] cycloaddition"
    },
    {
      "product": "CC1(Br)C=C=NC(O)=C1",
      "reaction_energy": 12,
      "type": "[1,3] hydrogen shift"
    }
  ]
}
{
  "reactant": "CC1=CCCC1P",
  "reactions_kcal_mol": [
    {
      "product": "CC1=CCC=C1.P",
      "reaction_energy": 21
    },
    {
      "product": "C[C@H]1[C@H]2CC[C@@H]1P2",
      "reaction_energy": 5
    },
    {
      "product": "C[C@]12CCC[C@H]1P2",
      "reaction_energy": -3
    },
    {
      "product": "CC/C=C(/C)C=P",
      "reaction_energy": 13
    }
  ]
}
{
  "reactant": "CC1=C(C)C(Cl)BN(C)NC1",
  "reactions_kcal_mol": [
    {
      "product": "C=C1CNN(C)BC=C1C.Cl",
      "reaction_energy": 10,
      "type": "loss of hydrogen chloride"
    },
    {
      "product": "C=NBC(Cl)/C(C)=C(/C)CN",
      "reaction_energy": 0
    },
    {
      "product": "CNBC(Cl)/C(C)=C(/C)C=N",
      "reaction_energy": -19
    },
    {
      "product": "C[C@H]1CNN(C)B2[C@H](Cl)[C@]21C",
      "reaction_energy": 29
    },
    {
      "product": "CC1=C(C)C2N[NH+](C)[BH-]2C1Cl",
      "reaction_energy": 13
    }
  ]
}
{
  "reactant": "SC=C=CCc1ccncc1",
  "reactions_kcal_mol": [
    {
      "product": "S=C/C=C\\Cc1ccncc1",
      "reaction_energy": -16,
      "type": "[1,3] hydrogen shift"
    },
    {
      "product": "C(/Cc1ccncc1)=C1\\CS1",
      "reaction_energy": -9
    },
    {
      "product": "C#C/C=C/c1ccncc1.S",
      "reaction_energy": 17,
      "type": "loss of hydrogen sulfide"
    },
    {
      "product": "SC=C=C[C@H]1[C@@H]2C=CN=C[C@H]12",
      "reaction_energy": 34
    }
  ]
}